Retro-[3+2] cycloaddition, calculated barrier and reaction energy (gas phase, electronic energies; products apart, ions in contact; closed-shell steps only; machine-learned potential)

(barrier, reaction energy; kJ/mol)
- NC1(N)C(=S)COC1=S → C=C([S-])C(N)=[NH2+].O=C=S: 227 ± 9, -42 ± 3
- N#CC1=C([O-])NC(=O)C1C#N → N#C/C=C(/C#N)[C-]=O.N=C=O: 296 ± 3, 241 ± 3
- N[C@@]1(CF)OSC[C@@H]1Br → C=CBr.[NH2+]=C(CF)O[S-]: 338 ± 9, 163 ± 3
- COC1(N)OOOC1=O → COC(=[NH2+])O[O-].O=C=O: 56 ± 3, -221 ± 3
- O=C1OCNO1 → C=[NH+][O-].O=C=O: 115 ± 2, 13 ± 2